Loss of acetaldehyde, calculated (electronic energies, gas phase; products apart; closed-shell steps only)

(reaction energy, barrier; kcal/mol)
- CCOC=S → C=S.CC=O: 23.4 ± 0.3, 73.5 ± 0.3
- C=CC(O)C(C)=O → C=CC=O.CC=O: 18.5 ± 0.3, 98.4 ± 0.3
- CC(=O)C(O)Br → CC=O.O=CBr: 18.9 ± 0.4, 99.2 ± 0.4
- CC(=O)C(O)c1ccncc1 → CC=O.O=Cc1ccncc1: 20.3 ± 0.8, 100.1 ± 0.8
- CC(=O)C(O)C(N)=O → CC=O.NC(=O)C=O: 26.8 ± 0.6, 106.3 ± 0.6
- CC(=O)C(O)CO → CC=O.O=CCO: 23.0 ± 0.3, 106.5 ± 0.3